Lowest calculated barriers found (electronic energies, gas phase; products apart; ±0.018 eV)

# C#CONC(=O)C#N

| product | reaction energy (eV) | barrier (eV) |
|---|---|---|
| N#CC(=N)OC=C=O | -2.50 | 0.86 |
| C#CO/N=C(/O)C#N | 0.08 | 1.95 |


# C=C[C@](C)(CO)[C@@H](C)CO

| product | reaction energy (eV) | barrier (eV) |
|---|---|---|
| C/C=C(\C)C(C)CO.C=O | 0.62 | 1.88 |
| C[C@H]1CO[C@@H](C)[C@]1(C)CO | -0.63 | 2.38 |
| C/C=C(\C)CO.C=CCO | 0.94 | 2.63 |
| C[C@@H](CO)[C@@]1(C)CO[C@@H]1C | 0.17 | 2.98 |
| C=CC(C)(CO)C(=C)C.O | 0.39 | 3.16 |
| C[C@@H](CO)[C@]1(C)CCOC1 | -0.37 | 3.31 |
| C=CC(C)(CC)CO.C=O | 0.76 | 3.79 |
| C=C[C@@H](C)[C@@H](C)CO.C=O | 0.81 | 4.07 |